Calculated reaction energies (gas phase, electronic energies; reactants and products apart; machine-learned potential, ±0.4 kcal/mol)

Reactions of Br.C/N=C\Cl
- CNC(Cl)Br: reaction energy -11.2 kcal/mol
- C/N=C\Br.Cl: reaction energy -1.7 kcal/mol